Calculated reactions (gas phase, electronic energies; ±0.6 kcal/mol)

COC(N)=C=C=CCl
1. COC(=N)C#CCCl; activation energy 40.8 kcal/mol
2. C=O.NC#C/C=C/Cl; activation energy 51.4 kcal/mol
3. CC(=C=CCl)C(N)=O; activation energy 52.4 kcal/mol
4. CO.N=C=C=C=CCl; activation energy 60.7 kcal/mol